Loss of propene: 12 computed examples (electronic energies, gas phase; products apart, ions in contact; closed-shell steps only)

barrier, reaction energy in kJ/mol
- C=CCC(C)(C)[OH2+] → C=CC.CC(C)=[OH+]: 85 ± 1, -2 ± 1
- CCCOC#CO → C=CC.O=C=CO: 139 ± 1, -49 ± 2
- CCCOC(N)=C=N → C=CC.N=CC(N)=O: 151 ± 2, -115 ± 2
- CCCC(=O)C#CF → C=CC.O=C=C=CF: 180 ± 2, 35 ± 2
- CCCOC(=N)N → C=CC.NC(N)=O: 208 ± 2, -1 ± 2
- C/C(=C/SC(C)C)C(C)S → C=CC.C[C@@H](S)[C@@H](C)C=S: 209 ± 3, 114 ± 3
- CCCON=C=NCSCC → C=CC.CCSC/N=C\N=O: 275 ± 3, 111 ± 9
- CC(C)N(C)C(C)/C=C/F → C=CC.CNC(C)/C=C/F: 300 ± 3, 72 ± 3
- CCCOC(CC)CC → C=CC.CCC(O)CC: 301 ± 2, 65 ± 2
- C=C(N=C=S)C(C)C → C=C=NC=S.C=CC: 330 ± 2, 239 ± 2
- CC(C)C#CC#CBr → C#CC#CBr.C=CC: 438 ± 2, 125 ± 2
- C=C(C)C(N)C(=N)C(=S)S → C=CC.N=CC(=N)C(=S)S: 460 ± 3, 91 ± 3